Calculated relative energies of isomers, kcal/mol (gas phase, electronic energies; best shapes found; machine-learned potential, ±0.7 kcal/mol)

| isomer | energy |
|---|---|
| C1COPOC1 | 0.0 |
| CC1COPO1 | 1.3 |
| C=CCOPO | 12.2 |

| isomer | energy |
|---|---|
| CC(=S)[C@]1(ON)OC[C@@H]1N | 0.0 |
| C/C(S)=C(/ON)OCC=N | 5.3 |
| C[C@@]1(S)N[C@H]2CO[C@]21ON | 11.2 |

| isomer | energy |
|---|---|
| CN1C[C@H]2N=C[C@]1(F)[C@@H]2F | 0.0 |
| CN(C)C1=CN=CC1(F)F | 4.7 |
| CN(C)C1=C(F)C=NC1F | 5.7 |
| CN(C)C1N=CC(F)=C1F | 12.8 |
| CN(C)C1(F)C=NC=C1F | 14.5 |

| isomer | energy |
|---|---|
| C[C@H]1CCN(C)[C@@H](N)[C@@H]1N | 0.0 |
| C=C[C@H](C)[C@@H](N)[C@H](N)NC | 20.0 |
| CNCC[C@H](C)[C@@H](N)C=N | 20.3 |

| isomer | energy |
|---|---|
| O=C1N=C(O)N2CCC12 | 0.0 |
| C=CC/N=C(\O)N=C=O | 5.4 |
| C=CC(O)(N=C)N=C=O | 15.6 |
| O=C=N[C@]1(O)[C@H]2CCN21 | 33.6 |

| isomer | energy |
|---|---|
| C=N/N=C/C(=C\C)C(C)Br | 0.0 |
| C=N/N=C/C(=C/C)C(C)Br | 1.6 |
| C=NN1C=C([C@H](C)Br)[C@H]1C | 18.9 |